[1,3] hydrogen shift, calculated (electronic energies, gas phase; closed-shell steps only)

(barrier, reaction energy; kJ/mol)
- N=C(O)C(CO)ONCl → N/C(O)=C(\CO)ONCl: 305 ± 3, +38 ± 3
- C=C(C)N(OC)C(=O)[SiH3] → C=C(C)N(OC)C(O)=[SiH2]: 230 ± 3, +154 ± 3
- CC(C)=CC(N)S → CC(C)=CC([NH3+])[S-]: 130 ± 2, +88 ± 2
- N/N=C1\BOC=N1 → N=NC1BOC=N1: 207 ± 2, +54 ± 2
- OC1=NCCC1 → O=C1CCCN1: 168 ± 2, -48 ± 2
- C[C@@]1(F)S[C@H]1C=N → CC1(F)S/C1=C/N: 275 ± 2, +41 ± 2
- NC1BN1 → [NH3+]C1[BH-]=N1: 196 ± 1, +119 ± 1
- O=NC1=C(O)CCC1 → O=NC1CCCC1=O: 281 ± 2, +11 ± 2
- C/C([O-])=C\C(=O)CCl → C=C(O)/C=C(/[O-])CCl: 221 ± 2, +89 ± 2
- C[C@@]1(N=S)CO[C@H]1Cl → C[C@@]1(N[S-])C=[O+][C@H]1Cl: 209 ± 9, +100 ± 9
- CNCC(=O)/C=C(\N)CO → CNCC(O)=C=C(N)CO: 311 ± 3, +148 ± 3
- CC1=C(C)NC(=S)CC1 → [CH2-]C1=C(C)CCC(=S)[NH2+]1: 373 ± 3, +327 ± 9
- CCC(F)(P)C(=O)S → CCC(F)(P)C(O)=S: 140 ± 2, +18 ± 2
- C=NSCC(=S)CC → C=NSC/C(S)=C\C: 246 ± 2, +8 ± 2
- C/C(O)=C(\O)C(C)(C)C → CC(=O)C(O)C(C)(C)C: 243 ± 2, -69 ± 2
- C=C1CC2=C1CSCO2 → CC1=CC2=C1CSCO2: 354 ± 3, +145 ± 3
- C[C@@H]1CCC(=O)[Si@H]1C → C[C@@H]1CC=C(O)[Si@H]1C: 294 ± 2, +16 ± 2
- CC1=C(C(=N)C(O)Br)N1C → C=C1[C-](C(=N)C(O)Br)[NH+]1C: 241 ± 3, +41 ± 3
- O/N=C1/CCC2(CCC2)OC1 → O=NC1CCC2(CCC2)OC1: 348 ± 3, +67 ± 3
- CN1C(=S)C1C(F)=C=C(N)Cl → CN1C(=S)C1/C(F)=C\C(=N)Cl: 196 ± 3, -87 ± 3
- C[SiH](C)CC/C(C#N)=C/O → C[SiH](C)CCC(C#N)C=O: 282 ± 3, -1 ± 3
- CP[C@@H]1N=C(C)[C@@H](C)[Si@H]1S → C=C1N[C@@H](PC)[Si@H](S)[C@@H]1C: 283 ± 3, +37 ± 3
- [O-]/C(O)=C\CF → O=C([O-])CCF: 143 ± 2, -77 ± 2
- CC(=S)[C@@H]1C[Si@H]1O → C=C(S)[C@@H]1C[Si@H]1O: 256 ± 2, +43 ± 2
- CO/N=C(\N)O → CO/N=C(\[NH-])[OH2+]: 289 ± 2, +265 ± 2